[1,5] shift of a group, calculated barrier and reaction energy (gas phase, electronic energies; closed-shell steps only; machine-learned potential)

barrier, reaction energy in kcal/mol
CNCS/C=C(\N=O)N=S>>CNCO/N=C(\C=S)N=S  28.1 ± 2.1  -6.2 ± 2.1
C=C=C(Cl)C#COC1=CC1>>C=C=C(Cl)C1=CC(=C)O[C]1  34.1 ± 0.7  -51.2 ± 0.7
CC(=N)C(C=O)/N=C\C=C=O>>CC(=N)/C=N/C=C\C(=O)C=O  37.1 ± 0.8  -0.6 ± 0.8
C=C/C(S)=C(\CCl)SC>>C=C(SC)/C(S)=C\CCl  41.5 ± 0.7  0.5 ± 0.6
CO/C(N)=C(/CCl)N=N>>CN/N=C(/CCl)C(N)=O  51.2 ± 0.6  -25.8 ± 0.6
C#CC(C)=C=C(N)BC>>CBC#CC(C)=C=CN  61.5 ± 0.7  -5.5 ± 0.6